Computed activation energies (gas phase, electronic energies; relative to separate molecules; machine-learned potential, ±0.7 kcal/mol)

{
 "reactant": "C/C(S)=C/CBr.C/C=C\\CPC",
 "reactions_kcal_mol": [
  {
   "product": "C=C[C@@H](CPC)[C@H](CBr)[C@H](C)S",
   "barrier": 39.9,
   "type": "addition"
  },
  {
   "product": "CPCC[C@@H](C)[C@](C)(S)/C=C/Br",
   "barrier": 43.8,
   "type": "addition"
  },
  {
   "product": "C=C(S)[C@@H](CBr)[C@@H](C)CCPC",
   "barrier": 45.1,
   "type": "addition"
  },
  {
   "product": "CC[C@@H](CPC)[C@@](C)(S)/C=C/Br",
   "barrier": 47.8,
   "type": "addition"
  }
 ]
}
{
 "reactant": "C#C[C@@]1(F)[C@@H]2N[C@@H]21",
 "reactions_kcal_mol": [
  {
   "product": "C#C/C(F)=C\\C=N",
   "barrier": 29.8
  },
  {
   "product": "C#CC1=CNC1F",
   "barrier": 54.0
  },
  {
   "product": "N=C[C@@]1(F)C2=C[C@H]21",
   "barrier": 69.3
  }
 ]
}
{
 "reactant": "C/C=C(/N)C(N)([SiH3])ON",
 "reactions_kcal_mol": [
  {
   "product": "C/C=C(/N)C(N)[SiH2]ON",
   "barrier": 22.7
  },
  {
   "product": "C/C=C(/N)C(=N)[SiH3].[NH3+][O-]",
   "barrier": 27.3
  },
  {
   "product": "C/C=C(/N)C(N)=O.N[SiH3]",
   "barrier": 38.5
  },
  {
   "product": "CC/C(N)=C(/N)[SiH3].N=O",
   "barrier": 39.6
  },
  {
   "product": "CCC(=N)C(N)([SiH3])ON",
   "barrier": 65.9,
   "type": "[1,3] hydrogen shift"
  }
 ]
}
{
 "reactant": "CCN(C)/C=C/C(C)=N\\CN",
 "reactions_kcal_mol": [
  {
   "product": "CCN(C)C1C=C(C)[N-]C[NH2+]1",
   "barrier": 37.0,
   "type": "ring closure (ring of 6)"
  }
 ]
}
{
 "reactant": "C/C=C(\\F)C=O.N=C=NP=O",
 "reactions_kcal_mol": [
  {
   "product": "CC(N=C=N)/C(F)=C\\OP=O",
   "barrier": 15.6
  },
  {
   "product": "C[C@@H](N=C=N)[C@@](F)(C=O)P=O",
   "barrier": 27.0
  },
  {
   "product": "C/C=C(\\F)C(=O)C(=N)/N=P\\O",
   "barrier": 27.4,
   "type": "addition"
  },
  {
   "product": "CCC(F)(C=O)N=C=NP=O",
   "barrier": 41.4,
   "type": "addition"
  }
 ]
}
{
 "reactant": "C=C(C)N1[C@@H](C)S[C@@H]1O",
 "reactions_kcal_mol": [
  {
   "product": "CC(C)=NC(C)SC=O",
   "barrier": 37.9
  },
  {
   "product": "C=CSC(O)N=C(C)C",
   "barrier": 48.7
  }
 ]
}